Isomers, calculated energies in kcal/mol (gas phase, electronic energies; best shapes found; ±0.6 kcal/mol)

C=C1CCC1C(N)=O < C=C1CCC1C(=N)O < C=C1CC/C1=C(\N)O < C#CCC/C=C(\N)O
0, 11, 19, 31

---

CCCCSB(C)O < CB(O)C(C)CCS < CC1CC[OH+][B-]1(C)S
0, 17, 35